Calculated reactions and barriers (electronic energies, gas phase; reactants and products apart; from a machine-learned potential)

C=[C:1]=C=[C:2](F)[CH:3](C)[OH:4]>>C=[CH:1]C#[C:2]F.C[CH:3]=[O:4]
broken C2-C3, O4-H5; formed C1-H5
Ea = 221 ± 2 kJ/mol   ΔE = +97 ± 2 kJ/mol

C=C=[C:1]=[C:2](F)C(C)[OH:3]>>C=C=[CH:1][C@:2]1(F)[C@@H](C)[O:3]1
broken O3-H4; formed C1-H4, C2-O3
Ea = 225 ± 2 kJ/mol   ΔE = -17 ± 2 kJ/mol

C=C=[C:1]=C(F)[CH:2](C)[OH:3]>>C=C=[C:1](/C(F)=[CH:2]/C)[OH:3]
broken C2-O3; formed C1-O3
Ea = 289 ± 2 kJ/mol   ΔE = -37 ± 2 kJ/mol

OC([C:2](F)=C=C=[CH2:1])[CH3:3]>>O[C@H]1[C@:2](F)(C#C[CH3:1])[CH2:3]1
broken C3-H4; formed C1-H4, C2-C3
Ea = 306 ± 2 kJ/mol   ΔE = +8 ± 2 kJ/mol

C=C=C=[C:1]([F:2])[CH:3](C)O>>C=C=C=[C:1]=[C:3](C)O.[FH:2]
broken C1-F2, C3-H4; formed F2-H4
Ea = 315 ± 2 kJ/mol   ΔE = +62 ± 2 kJ/mol

CO[C@@](Br)(C=O)[C@@H]1[S:1][N:2]1[NH2:3]>>CO[C@@](Br)(C=O)[C@H]([SH:1])[N:2]=[NH:3]
broken S1-N2, N3-H4; formed S1-H4
Ea = 114 ± 9 kJ/mol   ΔE = -45 ± 3 kJ/mol

CO[C@@](Br)(C=O)[C@@H:1]1[S:2][N:3]1N>>COC(Br)(C=O)/[C:1]([SH:2])=[N:3]\N
broken C1-H4, S2-N3; formed S2-H4
Ea = 127 ± 3 kJ/mol   ΔE = -69 ± 3 kJ/mol

CO[C@:1](C=O)([Br:2])[C@@H:3]1[S:4][N:5]1N>>CO/[C:1](C=O)=[C:3](\[S-:4])[N:5]=[NH2+].[BrH:2]
broken C1-Br2, C3-H6, S4-N5; formed Br2-H6
Ea = 183 ± 3 kJ/mol   ΔE = +16 ± 3 kJ/mol

CO[C@@:1](Br)(C=O)[C@@H:2]1[S:3][N:4]1N>>CO[C:1](Br)(C=O)[S:3]/[CH:2]=[N:4]/N
broken C1-C2, S3-N4; formed C1-S3
Ea = 191 ± 9 kJ/mol   ΔE = -67 ± 3 kJ/mol

CO[C@@](Br)(C=O)[C@@H:1]1SN1[NH2:2]>>COC(Br)(C=O)[C-:1]1SN1[NH3+:2]
broken C1-H3; formed N2-H3
Ea = 247 ± 3 kJ/mol   ΔE = +226 ± 3 kJ/mol

C1=[CH:3]CC[N:2]1[NH2:1].C1C[N:5]=C1[OH:4]>>C1=[N:2]CC[CH:3]1[N:5]1CCC1=[O:4].[NH3:1]
broken N1-N2, O4-H6; formed N1-H6, C3-N5
Ea = 118 ± 3 kJ/mol   ΔE = -202 ± 3 kJ/mol

NN1CC[CH:2]=[CH:1]1.O[C:3]1=N[CH2:4]C1>>NN1CC[C@@H:2]([C@:3]2(O)C[CH:4]=N2)[CH2:1]1
broken C4-H5; formed C1-H5, C2-C3
Ea = 148 ± 3 kJ/mol   ΔE = -73 ± 3 kJ/mol

NN1C[CH2:2]C=[CH:1]1.O[C:3]1=[N:4]CC1>>NN1C[CH:2]=C[C@@H:1]1[C@:3]1(O)CC[NH:4]1
broken C2-H5; formed C1-C3, H5-N4
Ea = 183 ± 3 kJ/mol   ΔE = -47 ± 3 kJ/mol